Computed reactions, easiest found (gas phase, electronic energies; products apart; closed-shell steps only; from a machine-learned potential, ±0.6 kcal/mol)

**OC(O)CS**

| product | barrier (kcal/mol) | reaction energy (kcal/mol) | kind |
|---|---|---|---|
| O.O=CCS | 47 | 14 | loss of water |
| O.OC1CS1 | 54 | 21 | loss of water |
| O=C(O)CS.[H][H] | 62 | 13 | loss of hydrogen |
| O.O/C=C/S | 72 | 21 | loss of water |
| CC(=O)O.S | 76 | -6 | loss of hydrogen sulfide |
| OCC(O)S | 80 | 9 |  |
| CS.O=CO | 83 | 4 | loss of methanethiol |
| C=CO.OS | 93 | 43 |  |

**CSCC(O)(O)c1cccs1**

| product | barrier (kcal/mol) | reaction energy (kcal/mol) | kind |
|---|---|---|---|
| CSCC(=O)c1cccs1.O | 44 | 5 | loss of water |
| O=C(O)c1cccs1.[CH2-][SH+]C | 57 | 56 |  |
| CSCC(=O)O.c1ccsc1 | 70 | 1 |  |
| CSC.O=C(O)c1cccs1 | 78 | -2 |  |

**OCCC(O)(O)CO**

| product | barrier (kcal/mol) | reaction energy (kcal/mol) | kind |
|---|---|---|---|
| O.O=C(CO)CCO | 43 | 7 | loss of water |
| C=CC(O)(O)CO.O | 71 | 12 | loss of water |
| O.OC/C=C(/O)CO | 79 | 22 | loss of water |
| CCO.O=C(O)CO | 86 | 1 | loss of ethanol |
| CO.O=C(O)CCO | 87 | 1 | loss of methanol |
| O=CCC(O)(O)CO.[H][H] | 95 | 23 | loss of hydrogen |
| C=O.CC(O)(O)CO | 98 | 17 | loss of formaldehyde |

**NCC(O)(O)C(F)(F)F**

| product | barrier (kcal/mol) | reaction energy (kcal/mol) | kind |
|---|---|---|---|
| NCC(=O)C(F)(F)F.O | 36 | 18 | loss of water |
| N/C=C(\O)C(F)(F)F.O | 74 | 19 | loss of water |
| N.O=C(O)CC(F)(F)F | 74 | -7 | loss of ammonia |
| F.NCC(F)(F)C(=O)O | 78 | 6 | loss of hydrogen fluoride |
| CN.O=C(O)C(F)(F)F | 94 | 15 | loss of methylamine |

**CCC(O)(O)CN(C)C**

| product | barrier (kcal/mol) | reaction energy (kcal/mol) | kind |
|---|---|---|---|
| CCC(=O)CN(C)C.O | 43 | 11 | loss of water |
| CCCC(=O)O.CNC | 71 | -2 | loss of dimethylamine |
| CCC(=O)O.CN(C)C | 82 | 1 |  |
| CC.CN(C)CC(=O)O | 85 | 1 | loss of ethane |
| CN(C)CC(C)(O)CO | 102 | 9 |  |

**CC#CCC(O)(O)C(C)(C)C**

| product | barrier (kcal/mol) | reaction energy (kcal/mol) | kind |
|---|---|---|---|
| CC#CCC(=O)C(C)(C)C.O | 45 | 10 | loss of water |
| CC#CC.CC(C)(C)C(=O)O | 74 | -2 |  |
| CC#CCC(=O)O.CC(C)C | 82 | 2 |  |

**CS(=O)(=O)CC(O)(O)Cc1ccccc1**

| product | barrier (kcal/mol) | reaction energy (kcal/mol) | kind |
|---|---|---|---|
| C=S(=O)(O)CC(O)(O)Cc1ccccc1 | 65 | 44 | [1,3] hydrogen shift |
| CS(=O)(=O)CC(=O)O.Cc1ccccc1 | 85 | 6 |  |
| CC(O)(Cc1ccccc1)OS(C)(=O)=O | 113 | -2 |  |

**OC(O)(Cc1ccc(Cl)cc1)C(F)F**

| product | barrier (kcal/mol) | reaction energy (kcal/mol) | kind |
|---|---|---|---|
| O.O/C(=C\c1ccc(Cl)cc1)C(F)F | 73 | 18 | loss of water |
| Cc1ccc(Cl)cc1.O=C(O)C(F)F | 82 | 9 |  |
| O[C@@]1(C(F)F)CC2=CC=C(Cl)C[C@H]2O1 | 82 | 25 |  |